Computed barriers and reaction energies (gas phase, no zero-point energy; reactants and products apart)

NC[CH2:1]C(Cl)=[O:2].[CH:3]#[N:4] → NC/[CH:1]=C(\Cl)[O:2][CH:3]=[NH:4] (addition): broken C1–H5; formed O2–C3, H5–N4; Ea = 45.4 ± 0.6 kcal/mol, energy change 14.4 ± 0.6 kcal/mol

O=C(Cl)CC[NH2:1].[CH:2]#[N:3] → O=C(Cl)CC[NH:1][CH:2]=[NH:3] (addition): broken N1–H4; formed N1–C2, H4–N3; Ea = 53.4 ± 0.6 kcal/mol, energy change -17.7 ± 0.6 kcal/mol

NC[CH2:1]C(Cl)=[O:2].[CH:3]#[N:4] → NC/[CH:1]=C(\Cl)[O:2][N:4]=[CH2:3] (addition): broken C1–H5; formed O2–N4, H5–C3; Ea = 69.3 ± 0.6 kcal/mol, energy change 50.1 ± 0.6 kcal/mol


CP(C)C[C:1](=O)[Cl:2].[FH:3] → CP(C)C[C:1](=O)[F:3].[ClH:2] (exchange): broken C1–Cl2, F3–H4; formed C1–F3, Cl2–H4; Ea = 24.1 ± 0.6 kcal/mol, energy change -1.7 ± 0.6 kcal/mol


O=[C:1](CF)[Cl:2].[FH:3] → O=[C:1](CF)[F:3].[ClH:2] (exchange): broken C1–Cl2, F3–H4; formed C1–F3, Cl2–H4; Ea = 30.2 ± 0.4 kcal/mol, energy change -2.4 ± 0.4 kcal/mol

FC[C:1](Cl)=[O:2].[FH:3] → FC[C:1](Cl)([OH:2])[F:3] (addition): broken F3–H4; formed C1–F3, O2–H4; Ea = 41.6 ± 0.4 kcal/mol, energy change -3.7 ± 0.4 kcal/mol


O=[C:1](CCc1ccccc1)[Cl:2].[FH:3] → O=[C:1](CCc1ccccc1)[F:3].[ClH:2] (exchange): broken C1–Cl2, F3–H4; formed C1–F3, Cl2–H4; Ea = 23.3 ± 0.8 kcal/mol, energy change -3.0 ± 0.8 kcal/mol

O=C(Cl)CC[c:1]1cccc[cH:2]1.[FH:3] → O=C(Cl)CC[C@H:1]1C=CC=C[C@@H:2]1[F:3] (addition): broken F3–H4; formed C1–H4, C2–F3; Ea = 64.4 ± 0.8 kcal/mol, energy change 23.1 ± 0.8 kcal/mol


O=[C:1](CC1CO1)[Cl:2].[FH:3] → O=[C:1](CC1CO1)[F:3].[ClH:2] (exchange): broken C1–Cl2, F3–H4; formed C1–F3, Cl2–H4; Ea = 25.0 ± 0.6 kcal/mol, energy change -3.2 ± 0.6 kcal/mol

Cl[C:1](CC1CO1)=[O:2].[FH:3] → Cl[C@@:1](C[C@H]1CO1)([OH:2])[F:3] (addition): broken F3–H4; formed C1–F3, O2–H4; Ea = 41.2 ± 0.6 kcal/mol, energy change -3.9 ± 0.6 kcal/mol

Cl[C:1](CC1CO1)=[O:2].[FH:3] → Cl[C@:1](C[C@H]1CO1)([OH:2])[F:3] (addition): broken F3–H4; formed C1–F3, O2–H4; Ea = 41.8 ± 0.6 kcal/mol, energy change -3.3 ± 0.6 kcal/mol


COCC[C:1](=O)[Cl:2].[FH:3] → COCC[C:1](=O)[F:3].[ClH:2] (exchange): broken C1–Cl2, F3–H4; formed C1–F3, Cl2–H4; Ea = 24.9 ± 0.6 kcal/mol, energy change -3.3 ± 0.6 kcal/mol

COCC[C:1](Cl)=[O:2].[FH:3] → COCC[C:1](Cl)([OH:2])[F:3] (addition): broken F3–H4; formed C1–F3, O2–H4; Ea = 41.5 ± 0.6 kcal/mol, energy change -4.6 ± 0.6 kcal/mol

O=C(Cl)CC[O:1][CH3:2].[FH:3] → O=C(Cl)CC[OH:1].[CH3:2][F:3] (exchange): broken O1–C2, F3–H4; formed O1–H4, C2–F3; Ea = 68.2 ± 0.6 kcal/mol, energy change 2.4 ± 0.6 kcal/mol